Calculated start, saddle point and product (gas phase, no zero-point energy; ±0.5 kcal/mol)

C1N=NC2=NC12 → N#N.[C-]#[N+]C=C (loss of nitrogen)

Reactant (Å):
C -0.65 0.33 -0.52
N -0.13 -0.99 -1.12
N 0.70 -1.58 -0.42
C 0.86 -0.68 0.76
N 0.12 -0.46 1.76
C 0.29 0.62 0.59
H -0.71 1.07 -1.32
H -1.65 0.07 -0.19
H 0.82 1.54 0.78

Transition state (Å), 3.3 kcal/mol above it:
C -0.64 0.38 -0.57
N 0.06 -0.94 -1.30
N 0.81 -1.59 -0.67
C 0.93 -0.60 0.84
N 0.05 -0.43 1.70
C 0.25 0.66 0.53
H -0.80 1.15 -1.32
H -1.57 -0.12 -0.28
H 0.72 1.61 0.73

Product (Å), at -83.9 kcal/mol:
C -1.00 1.00 -0.22
N 0.34 -2.10 -1.71
N 1.12 -2.86 -1.79
C 1.26 -0.94 1.55
N 0.65 -0.03 1.15
C -0.05 1.08 0.70
H -1.51 1.89 -0.54
H -1.26 0.05 -0.67
H 0.25 2.01 1.17

Changing bonds at start, saddle and product (Å; atoms numbered as listed): C1–N2 1.54, 1.67, 3.69; N3–C4 1.49, 1.81, 3.85; C4–C6 1.43, 1.46, 2.56


CC/C(=C\CO)SC → CCC1(SC)CCO1

Reactant (Å):
C 1.26 -0.79 1.55
C 0.93 0.01 0.30
C -0.51 -0.09 -0.11
C -1.42 0.88 -0.01
C -1.19 2.25 0.56
O -1.25 3.26 -0.44
S -1.10 -1.68 -0.64
C 0.27 -2.30 -1.63
H 2.32 -0.72 1.79
H 0.69 -0.42 2.40
H 1.00 -1.84 1.42
H 1.56 -0.33 -0.53
H 1.19 1.06 0.45
H -2.42 0.69 -0.39
H -1.99 2.49 1.26
H -0.25 2.30 1.10
H -0.68 2.99 -1.16
H -0.09 -3.23 -2.07
H 0.52 -1.61 -2.43
H 1.14 -2.52 -1.03

Transition state (Å), 71.7 kcal/mol above it:
C 1.28 -0.72 1.47
C 0.93 0.09 0.21
C -0.51 -0.06 -0.17
C -1.49 1.01 0.01
C -1.15 2.24 0.83
O -0.98 3.11 -0.23
S -1.07 -1.41 -1.06
C 0.40 -2.10 -1.85
H 2.34 -0.61 1.70
H 0.70 -0.37 2.32
H 1.07 -1.77 1.32
H 1.57 -0.23 -0.61
H 1.14 1.15 0.38
H -2.51 0.67 0.18
H -1.98 2.52 1.49
H -0.25 2.12 1.44
H -1.54 1.53 -1.01
H 0.05 -2.97 -2.40
H 0.84 -1.40 -2.54
H 1.13 -2.42 -1.11

Product (Å), at 3.9 kcal/mol:
C 0.66 -1.63 1.41
C 1.00 -0.31 0.74
C -0.19 0.33 0.05
C -1.32 0.89 0.92
C -1.07 2.19 0.15
O 0.15 1.66 -0.41
S -0.91 -0.67 -1.28
C 0.50 -0.74 -2.39
H 1.52 -2.01 1.96
H -0.16 -1.52 2.11
H 0.37 -2.38 0.67
H 1.80 -0.43 0.02
H 1.35 0.41 1.48
H -1.04 0.95 1.97
H -1.81 2.39 -0.63
H -0.88 3.09 0.73
H -2.30 0.43 0.81
H 0.13 -1.11 -3.35
H 0.90 0.26 -2.53
H 1.27 -1.41 -2.03

Bond lengths, start to saddle to product (Å; atoms in order): O6–H17 0.96, 1.85, 3.00; C3–O6 3.45, 3.21, 1.44; C4–H17 2.51, 1.15, 1.09